Isomers by computed energy, kcal/mol (electronic energies, gas phase; best shapes found; from a machine-learned potential)

| isomer | energy |
|---|---|
| C/C=C1\OC(C)OC1=O | 0.0 |
| C/C=C1/OC(C)OC1=O | 1.6 ± 0.4 |
| C=C1OC(=O)C(CC)O1 | 4.3 ± 0.4 |
| CC(=O)OC1(C=O)CC1 | 15.0 ± 0.4 |
| CCC(=C=O)OC(C)=O | 19.5 ± 0.4 |
| CCC1(C(C)=O)OC1=O | 19.8 ± 0.4 |
| C=C(O)OC(=C=O)CC | 45.1 ± 0.4 |

---

| isomer | energy |
|---|---|
| C=C(CN)C(=O)NC | 0.0 |
| C=NC(O)C(=C)CN | 29.1 ± 0.6 |
| C=C(/C=[N+](/C)[O-])CN | 56.5 ± 0.6 |
| C=C(CN)C1ON1C | 69.5 ± 0.6 |

---

| isomer | energy |
|---|---|
| CSC(=O)OC(C=S)=C(C)C | 0.0 |
| CSC(=O)OC1C(=S)C1(C)C | 22.3 ± 0.8 |
| COC(=S)OC1C(=S)C1(C)C | 41.4 ± 0.8 |

---

| isomer | energy |
|---|---|
| C/N=C1\OCC=C1Cl | 0.0 |
| C=NC1=C(Cl)CCO1 | 10.7 ± 0.6 |
| C=NC(=O)C1(Cl)CC1 | 11.3 ± 0.6 |
| C=N[C]/C(Cl)=C\CO | 47.9 ± 0.6 |